Calculated barriers (gas phase, electronic energies; closed-shell steps only; from a machine-learned potential)

CC1=CC(C)(CF)N1
  CC(=N)/C=C(/C)CF   activation energy 30.1 ± 0.6 kcal/mol  (ring opening)
  CC(=N)/C=C(\C)CF   activation energy 32.9 ± 0.6 kcal/mol  (ring opening)
  C=C1[CH-]C(C)(CF)[NH2+]1   activation energy 79.4 ± 0.6 kcal/mol  ([1,3] hydrogen shift)

---

O=C=C1CC=CC1=O
  O=C=C/C=C\C=C=O   activation energy 69.3 ± 0.4 kcal/mol
  O=CC1=CC=CC1=O   activation energy 81.7 ± 0.4 kcal/mol  ([1,3] hydrogen shift)
  O=C=C1C=CC=C1O   activation energy 112.6 ± 0.3 kcal/mol  ([1,5] hydrogen shift)

---

C[C@H]1NC(=S)[C@@](C)(Cl)C1=N
  C[C@H]1N=C(S)[C@@](C)(Cl)C1=N   activation energy 41.1 ± 0.7 kcal/mol  ([1,3] hydrogen shift)
  C[C@]12NC(=S)[C@@](C)(Cl)[C@H]1N2   activation energy 70.3 ± 2.1 kcal/mol
  CC1=[NH+][C@@H]([S-])[C@@](C)(Cl)C1=N   activation energy 83.3 ± 0.7 kcal/mol  (hydrogen shift)
  CCNC(=S)C(C)(Cl)C#N   activation energy 99.2 ± 0.7 kcal/mol
  C[C@H]1N=C([S-])[C@@](C)(Cl)C1=[NH2+]   activation energy 100.8 ± 0.7 kcal/mol  ([1,4] hydrogen shift)

---

C=C(C)N(/C=C/N)CO
  C=C(C)/N=C/CN.C=O   activation energy 41.7 ± 0.6 kcal/mol  (loss of formaldehyde)
  C=O.CC(C)=N/C=C/N   activation energy 44.3 ± 0.6 kcal/mol  (loss of formaldehyde)
  C=C(C)N/C=C/N.C=O   activation energy 45.8 ± 0.6 kcal/mol  (loss of formaldehyde)
  C=C(C)/N=C\CN.C=O   activation energy 51.1 ± 0.6 kcal/mol  (loss of formaldehyde)
  C#CC.NC/C=N/CO   activation energy 74.0 ± 0.6 kcal/mol
  CC1COCN1/C=C/N   activation energy 83.6 ± 0.6 kcal/mol
  CC1=CC(N)CN1CO   activation energy 87.0 ± 2.1 kcal/mol

---

C=CC(C=C)(CC)NC
  C=C/C(=C\C)CC.C=N   activation energy 45.7 ± 0.6 kcal/mol
  C=C[C@]1(NC)CC[C@@H]1C   activation energy 82.0 ± 2.1 kcal/mol
  C=CC(C=C)=NC.CC   activation energy 99.6 ± 0.6 kcal/mol  (loss of ethane)
  CC[C@]1(NC)C=C[C@H]1C   activation energy 101.8 ± 0.6 kcal/mol

---

CC/N=C/[C@]1(Cl)S[C@H]1N
  CC/N=C/C(=S)C(N)Cl   activation energy 17.5 ± 0.6 kcal/mol
  CCN/C=C(/Cl)C(N)=S   activation energy 52.3 ± 2.1 kcal/mol
  C/C=N/C=C(\Cl)C(N)S   activation energy 62.7 ± 0.6 kcal/mol